N#CCN with 10 partners: lowest calculated barriers found (gas phase, electronic energies; relative to separate molecules; from a machine-learned potential, ±0.6 kcal/mol)

formonitrile oxide: NCc1ncno1, barrier 13 kcal/mol, ΔE -54 kcal/mol
methylenetrimethylphosphorane: CP(C)(C)(C)N=C=CN, barrier 16 kcal/mol, ΔE 7 kcal/mol
hydroxyborane: NC/C=N/BO, barrier 20 kcal/mol, ΔE -30 kcal/mol
vinyl alcohol: N=C(CN)CC=O, barrier 23 kcal/mol, ΔE -16 kcal/mol
2-methoxybutadiene: COC1=CCC(CN)=NC1, barrier 35 kcal/mol, ΔE -23 kcal/mol
furan: NCC1=N[C@@H]2C=C[C@H]1O2, barrier 35 kcal/mol, ΔE 14 kcal/mol
aniline: N=C1C=CC=CC1C(=N)CN, barrier 39 kcal/mol, ΔE 19 kcal/mol
pyridine: NCC1=N[C@@H]2C=C[C@H]1N=C2, barrier 41 kcal/mol, ΔE 16 kcal/mol
hydrogen fluoride: N=C(F)CN, barrier 45 kcal/mol, ΔE -5 kcal/mol
methanethiol: CSC(=N)CN, barrier 47 kcal/mol, ΔE -12 kcal/mol